Computed reactions, easiest found (gas phase, no zero-point energy; relative to separate molecules; machine-learned potential, ±0.5 kcal/mol)

From CC(=C=O)Oc1ccccc1.CO
- COC(=O)C(C)Oc1ccccc1: barrier 33 kcal/mol, reaction energy -48 kcal/mol